Calculated reaction path (gas phase, no zero-point energy; from a machine-learned potential, ±0.5 kcal/mol)

CC1=C(C=S)CC1 → C=C1CC/C1=C/S ([1,5] hydrogen shift)

Reactant (Å):
C 0.6 1.6 0.9
C -0.1 0.5 0.2
C 0.3 -0.7 -0.3
C 1.6 -1.3 -0.4
S 3.0 -0.8 0.3
C -1.0 -1.0 -0.8
C -1.5 0.3 -0.2
H 0.8 1.3 2.0
H 1.5 1.9 0.5
H -0.1 2.5 1.0
H 1.6 -2.2 -0.9
H -1.1 -1.1 -1.9
H -1.5 -1.9 -0.4
H -1.9 1.0 -0.9
H -2.2 0.2 0.6

Transition state (Å), 27.3 kcal/mol above it:
C 0.6 1.4 1.1
C -0.2 0.4 0.5
C 0.2 -0.8 -0.1
C 1.5 -1.1 -0.4
S 2.8 -0.2 0.1
C -1.2 -1.1 -0.7
C -1.5 0.4 -0.3
H 1.1 1.2 2.0
H 1.8 1.1 0.4
H 0.2 2.5 1.1
H 1.6 -1.8 -1.2
H -1.2 -1.3 -1.8
H -1.8 -1.8 -0.2
H -1.6 1.1 -1.1
H -2.4 0.5 0.4

Product (Å), at 4.0 kcal/mol:
C 0.2 1.6 1.2
C -0.3 0.6 0.3
C 0.3 -0.6 -0.3
C 1.5 -1.2 -0.4
S 3.0 -0.5 0.2
C -1.1 -1.0 -0.8
C -1.6 0.4 -0.3
H 1.1 1.5 1.7
H 2.6 0.7 0.4
H -0.5 2.4 1.5
H 1.6 -2.1 -0.9
H -1.1 -1.2 -1.9
H -1.6 -1.8 -0.3
H -1.8 1.1 -1.2
H -2.5 0.4 0.3

Bond lengths, start to saddle to product (Å; atoms in order): C1-H9 1.09, 1.43, 2.68; S5-H9 3.05, 1.65, 1.34